Calculated reactions, lowest barriers found (electronic energies, gas phase; reactants and products apart; closed-shell steps only; machine-learned potential)

reaction, reaction energy, barrier (eV)
C=C(N=C=NC)OC(N)O>>CN=C=NC(C)=O.NC=O,-0.87 ± 0.03,0.80 ± 0.03
C=C(N=C=NC)OC(N)O>>C=C(O)N=C=NC.NC=O,-0.08 ± 0.03,1.13 ± 0.03
C=C(N=C=NC)OC(N)O>>CN=C=NC(C)=O.N=CO,-0.40 ± 0.03,1.22 ± 0.03
C=C(N=C=NC)OC(N)O>>C=C(N=C=NC)OC=O.N,0.11 ± 0.03,1.68 ± 0.03
C=C(N=C=NC)OC(N)O>>C=C(N=C=NC)OC=N.O,0.55 ± 0.03,2.54 ± 0.03
N[C@H](O)[C@@H](F)OC1=NC1>>N.O=CC(F)OC1=NC1,0.76 ± 0.03,1.89 ± 0.03
N[C@H](O)[C@@H](F)OC1=NC1>>N/C(O)=C/F.O=C1CN1,0.52 ± 0.03,2.59 ± 0.03
N[C@H](O)[C@@H](F)OC1=NC1>>N=CC(F)OC1=NC1.O,0.72 ± 0.03,2.74 ± 0.03
N[C@H](O)[C@@H](F)OC1=NC1>>N/C=C(/F)OC1=NC1.O,1.01 ± 0.03,3.02 ± 0.03
C/C(CC(O)O)=C(/C)N=S>>CC1=NSC1(C)CC(O)O,-0.68 ± 0.09,0.87 ± 0.09
C/C(CC(O)O)=C(/C)N=S>>C/C(CC=O)=C(/C)N=S.O,0.52 ± 0.09,2.05 ± 0.09
C/C(CC(O)O)=C(/C)N=S>>C=C(C)C(C)N=S.O=CO,0.42 ± 0.09,2.30 ± 0.09
C#CC1(O)SN1N>>C#CC(O)(S)N=N,-0.29 ± 0.02,0.91 ± 0.02
C#CC1(O)SN1N>>C#C/C(O)=[N+](\N)[S-],-0.67 ± 0.02,1.00 ± 0.02
C#CC1(O)SN1N>>C=C=C(O)SN=N,-0.45 ± 0.02,1.45 ± 0.02
C#CC1(O)SN1N>>NN1SC=C=C1O,-0.43 ± 0.02,1.64 ± 0.03
C#CC1(O)SN1N>>C#CC(=O)[NH+](N)[S-],0.09 ± 0.02,1.81 ± 0.02
OC1CCCCCO1>>O=CCCCCCO,0.27 ± 0.01,1.81 ± 0.01
OC1CCCCCO1>>O/C=C/CCCCO,0.62 ± 0.01,2.99 ± 0.01
OC1CCCCCO1>>C=CCCCC(O)O,0.32 ± 0.01,3.10 ± 0.01
OC1CCCCCO1>>CCCCCOC=O,-0.32 ± 0.01,3.43 ± 0.01
OC1CCCCCO1>>C[C@H]1CCC[C@H](O)O1,-0.41 ± 0.01,4.05 ± 0.01
OC1CCCCCO1>>CCCCCC(=O)O,-0.98 ± 0.01,4.16 ± 0.09
COC#CC(=N)CCl>>CC(=C=O)C(=N)CCl,-1.93 ± 0.03,2.40 ± 0.09
COC#CC(=N)CCl>>NC(=C=C1CO1)CCl,0.28 ± 0.02,2.61 ± 0.03
COC#CC(=N)CCl>>CO/C=C1\C(=N)C1Cl,0.23 ± 0.03,3.06 ± 0.09
COC#CC(=N)CCl>>COC#CCC#N.Cl,0.14 ± 0.02,3.26 ± 0.02
COC#CC(=N)CCl>>CCl.COC#CC#N,0.29 ± 0.02,3.60 ± 0.09
BC1(C)CC1=C.FS[C@@]12C[C@@H]1C2>>C=CC/C([BH2-]C1(C)CC1=C)=[S+]/F,-1.03 ± 0.04,0.41 ± 0.04
C=C1NC[C@H](N)[C@H]1C>>C/C=C(/C)NCC=N,0.57 ± 0.03,2.49 ± 0.02
C=C1NC[C@H](N)[C@H]1C>>CC1=NC[C@H](N)[C@H]1C,-0.33 ± 0.02,2.75 ± 0.02
C=C1NC[C@H](N)[C@H]1C>>C=C1[NH2+]C[C-](N)C1C,3.38 ± 0.02,3.60 ± 0.02
CC(C)=C(C)CC(C)(O)O>>C=C(C)C(C)C.CC(=O)O,0.02 ± 0.02,1.80 ± 0.02
CC(C)=C(C)CC(C)(O)O>>C[C@H]1C[C@](C)(O)OC1(C)C,-0.56 ± 0.02,3.15 ± 0.02
CC(C)=C(C)CC(C)(O)O>>CC(=O)O.CC(C)=C(C)C,-0.01 ± 0.02,3.43 ± 0.02
CC(C)=C(C)CC(C)(O)O>>C.CC(C)=C(C)CC(=O)O,-0.09 ± 0.02,3.55 ± 0.02
C1=CCN=CC1>>C#N.C=CC=C,1.02 ± 0.02,2.23 ± 0.02
C1=CCN=CC1>>C1=N[C@H]2C[C@H]2C1,0.35 ± 0.02,2.75 ± 0.02
C1=CCN=CC1>>C1=CN2CC2C1,0.83 ± 0.02,2.90 ± 0.02
C[C@H]1O[C@@]1(C)CCN>>CC(=O)C(C)CCN,-0.97 ± 0.02,2.61 ± 0.09
C[C@H]1O[C@@]1(C)CCN>>C/C(=C\CN)C(C)O,-0.32 ± 0.02,2.61 ± 0.02
C[C@H]1O[C@@]1(C)CCN>>C=C(CCN)C(C)O,-0.29 ± 0.02,2.62 ± 0.02
C[C@H]1O[C@@]1(C)CCN>>C=CC(C)(O)CCN,-0.27 ± 0.02,2.73 ± 0.03
C[C@H]1O[C@@]1(C)CCN>>C=C[C@]1(C)O[C@@H]1C.N,0.60 ± 0.02,2.97 ± 0.02
CNC(=C=C(C)C(C)=N)SC>>C=C([NH-])/C(C)=C/C(=[NH+]/C)SC,1.53 ± 0.09,2.41 ± 0.09
CNC(=C=C(C)C(C)=N)SC>>C=N.CSC#CC(C)C(C)=N,1.16 ± 0.03,2.57 ± 0.03
CNC(=C=C(C)C(C)=N)SC>>C[N-]C(=C=C(C)C(C)=N)[SH+]C,2.47 ± 0.03,2.73 ± 0.03
CNC(=C=C(C)C(C)=N)SC>>CN=C=C(SC)C(C)C(C)=N,-0.14 ± 0.03,3.22 ± 0.03
CNC(=C=C(C)C(C)=N)SC>>C=C=N.CC#CC(NC)SC,1.87 ± 0.03,3.49 ± 0.03
CNC(=C=C(C)C(C)=N)SC>>CNC1(SC)C=C(C)C(C)=N1,-1.10 ± 0.03,4.58 ± 0.03
CNC(=C=C(C)C(C)=N)SC>>C.CNC(=C=C(C)C#N)SC,0.39 ± 0.03,4.64 ± 0.03